Loss of ammonia: 12 computed examples (gas phase, no zero-point energy; products apart; closed-shell steps only; ±0.02 eV)

barrier, reaction energy in eV
C=NC(=O)C(C)N | C=CC(=O)N=C.N | 2.91 | 0.68
C=CC(N)(N)N | C=CC(=N)N.N | 2.47 | 0.17
CNC(N)(O)CC(O)=S | CNC(=O)CC(O)=S.N | 1.48 | -0.30
C=C[SiH2]/C=C(\C)N | C=C[SiH2]C#CC.N | 3.17 | 1.12
CN/C(C)=C(/C=O)CN | C=C(C=O)/C(C)=N/C.N | 1.31 | 0.84
CP(N)C(O)CN | C/P=C(/O)CN.N | 2.99 | 1.18
CC(=O)C(C)(O)CCN | C=CC(C)(O)C(C)=O.N | 3.23 | 0.85
CP(N)C(O)CN | C=C(O)P(C)N.N | 2.94 | 0.52
C[C@H]1C(=O)CC[C@@]1(C)N | C=C1CCC(=O)C1C.N | 3.29 | 0.81
CP(N)C(O)CN | C=PC(O)CN.N | 2.70 | 1.50
CS[C@](C)(S)[C@H](N)O | CSC(C)(S)C=O.N | 1.62 | 0.50
C[C@H]1CC=C1[C@H](C)N | C/C=C1/C=CC1C.N | 3.42 | 0.65